Reactions found by calculation (electronic energies, gas phase; products apart; closed-shell steps only)

CC(=[CH2:1])[CH2:2][CH:3](OO)[OH:4] → CC([CH3:1])=[CH2:2].OO[CH:3]=[O:4] (fragmentation): broken C2–C3, O4–H5; formed C1–H5; activation energy 45.5 ± 0.3 kcal/mol; reaction energy 5.3 ± 0.3 kcal/mol

C=C(C)C[CH:1]([OH:2])[O:3]O → C=C(C)C[CH:1]=[O:2].O[OH:3] (fragmentation): broken C1–O3, O2–H4; formed O3–H4; activation energy 50.7 ± 0.3 kcal/mol; reaction energy 18.8 ± 0.3 kcal/mol

C[C:2](CC(O)O[OH:3])=[CH2:1] → C[C:2]1([CH3:1])CC(O)O[O:3]1 (rearrangement): broken O3–H4; formed C1–H4, C2–O3; activation energy 52.7 ± 0.3 kcal/mol; reaction energy -14.4 ± 0.3 kcal/mol

C1CCC(N=[NH:1])(S[SH:2])C1 → C1CCC(N=[NH2+:1])(S[S-:2])C1 ([1,5] hydrogen shift): broken S2–H3; formed N1–H3; activation energy 22.4 ± 0.7 kcal/mol; reaction energy 5.9 ± 0.6 kcal/mol

S[S:4][C:3]1([N:2]=[NH:1])CCCC1 → S[SH+:4][C-:3]1CCCC1.[N:1]#[N:2] (loss of nitrogen): broken N1–H5, N2–C3; formed S4–H5; activation energy 29.8 ± 0.6 kcal/mol; reaction energy -6.0 ± 0.7 kcal/mol

S[S:3][C:2]1(N=[NH:1])CCCC1 → C1CC[C-:2]([N+]#[N:1])C1.S[SH:3] (fragmentation): broken N1–H4, C2–S3; formed S3–H4; activation energy 40.6 ± 0.6 kcal/mol; reaction energy 20.0 ± 0.6 kcal/mol

N=[N:1]C1([S:2][SH:3])CCCC1 → N=[N+:1](C1([SH:2])CCCC1)[S-:3] (rearrangement): broken S2–S3, S3–H4; formed N1–S3, S2–H4; activation energy 53.6 ± 0.6 kcal/mol; reaction energy 10.8 ± 0.6 kcal/mol